Computed activation energies (electronic energies, gas phase; relative to separate molecules; closed-shell steps only; from a machine-learned potential)

{"reactant": "N#CC#CC1=C[C@@H]2O[C@H]12", "reactions_kj_mol": [{"product": "N#CC#CC1=CC1C=O", "barrier": 98, "error": 3}, {"product": "N#CC#Cc1ccoc1", "barrier": 143, "error": 9, "type": "ring opening"}, {"product": "N#CC#CC1C=CC1=O", "barrier": 165, "error": 9}, {"product": "N#CC#CC1=CC(=O)C1", "barrier": 189, "error": 9}, {"product": "N#CC#CC1=C(O)C=C1", "barrier": 230, "error": 9}]}


{"reactant": "C#CCF.C#[N+][O-]", "reactions_kj_mol": [{"product": "FCc1ccno1", "barrier": 47, "error": 2, "type": "[3+2] cycloaddition"}, {"product": "FCc1cnoc1", "barrier": 51, "error": 2, "type": "[3+2] cycloaddition"}]}


{"reactant": "CC1=C(S)CONC1N", "reactions_kj_mol": [{"product": "CC1=CNOCC1=S.N", "barrier": 251, "error": 3, "type": "loss of ammonia"}, {"product": "CC1=CNOC=C1S.N", "barrier": 267, "error": 3, "type": "loss of ammonia"}, {"product": "C/C(=C(\\S)C=O)C(N)N", "barrier": 271, "error": 9}, {"product": "C/C(C(=N)N)=C(\\S)CO", "barrier": 278, "error": 9}, {"product": "C[C@@]1(/C(S)=C\\O)N[C@H]1N", "barrier": 341, "error": 9}]}


{"reactant": "CC(=C=O)[C@@]12[C]O[C@@H]1S2", "reactions_kj_mol": [{"product": "CC(=C=O)C1=CS1.[C-]#[O+]", "barrier": 54, "error": 9, "type": "retro-[2+2] cycloaddition"}, {"product": "CC(=C=O)C#COC=S", "barrier": 57, "error": 3}, {"product": "CC(=C=O)C(=C=O)C=S", "barrier": 58, "error": 9}, {"product": "CC(=C=O)C1(C=O)[C]S1", "barrier": 66, "error": 3}]}